Calculated relative energies of isomers, kJ/mol (gas phase, electronic energies; best shapes found; ±2 kJ/mol)

| isomer | energy |
|---|---|
| CC(=O)C/C=C(/C)CO | 0 |
| CC(=O)C/C(C)=C\CO | 2 |
| C=C(CCO)CC(C)=O | 10 |
| C=C(CO)CCC(C)=O | 13 |
| C=CC(CO)CC(C)=O | 17 |
| CC(=O)C[C@@H]1C[C@@H]1CO | 36 |

---

| isomer | energy |
|---|---|
| C=CCN(CC)C(=O)Cl | 0 |
| C=CCNCCC(=O)Cl | 51 |
| C[C@@H]1CN2CC[C@@]2(Cl)O1 | 69 |
| C=CCN1CCC1(O)Cl | 108 |

---

| isomer | energy |
|---|---|
| C1CC2SCCC2=N1 | 0 |
| C=CC1=NCSCC1 | 62 |
| C=CC1(N=C)CCS1 | 150 |
| C=N/C(=C/C)CC=S | 151 |
| C=C/C(CC=S)=N/C | 153 |

---

| isomer | energy |
|---|---|
| CO[C@@H]1CCO[C@]1(C)F | 0 |
| CO[C@]1(C)OCC[C@H]1F | 0 |
| CO[C@@](C)(F)[C@@H]1CCO1 | 77 |

---

| isomer | energy |
|---|---|
| C=C(CCl)C(F)F | 0 |
| CC(Cl)C=C(F)F | 9 |
| FC(F)/C=C\CCl | 10 |
| FC(F)=CCCCl | 13 |
| F/C=C/CC(F)Cl | 23 |
| FC(F)[C@@H]1C[C@@H]1Cl | 30 |
| F/C=C/C(Cl)CF | 35 |
| F[C@@H]1[C@H](F)C[C@@H]1Cl | 49 |

---

| isomer | energy |
|---|---|
| COc1ccc([C@@H]2C[C@H]2C(=O)O)cc1 | 0 |
| C=C(C=C(O)O)c1ccc(OC)cc1 | 64 |
| COc1ccc([C@H](C)[C@@H]2OC2=O)cc1 | 95 |